Lowest calculated barriers found (gas phase, electronic energies; ±1.5 kJ/mol)

{
  "reactant": "COC1=C(C)C=CCO1",
  "reactions_kj_mol": [
    {
      "product": "C=C/C=C(/C)C(=O)OC",
      "reaction_energy": -71,
      "barrier": 72,
      "type": "ring opening"
    },
    {
      "product": "COC1OC=CC=C1C",
      "reaction_energy": -17,
      "barrier": 191,
      "type": "[1,5] hydrogen shift"
    },
    {
      "product": "CC1=CCCOC12CO2",
      "reaction_energy": 12,
      "barrier": 310
    }
  ]
}